Calculated relative energies of isomers, kcal/mol (gas phase, no zero-point energy; best shapes found; ±0.7 kcal/mol)

| isomer | energy |
|---|---|
| CN[C@@H]1SCC[C@@H]1CF | 0.0 |
| CN/C=C(/CF)CSC | 14.1 |
| C=C(CF)C(NC)SC | 19.8 |
| CS[C@@H]1NC[C@]1(C)CF | 19.9 |

| isomer | energy |
|---|---|
| CCC(N)(O)N(N)C(N)=S | 0.0 |
| CCC(N)(O)N(N)C(=N)S | 15.5 |
| CCC([NH3+])([O-])N(N)C(N)=S | 15.9 |